Computed reactions, easiest found (electronic energies, gas phase; products apart; machine-learned potential, ±0.5 kcal/mol)

Start: CC(O)(F)N(N)O
* C/C(O)=[N+](\N)[O-].F, barrier 21 kcal/mol, reaction energy 14 kcal/mol  (loss of hydrogen fluoride)
* CC(=O)N(N)O.F, barrier 34 kcal/mol, reaction energy 5 kcal/mol  (loss of hydrogen fluoride)
* CC(O)(F)N=N.O, barrier 55 kcal/mol, reaction energy -15 kcal/mol  (loss of water)
* C=C(O)N(N)O.F, barrier 64 kcal/mol, reaction energy 26 kcal/mol  (loss of hydrogen fluoride)